Reactions found by calculation (gas phase, electronic energies; reactants and products apart; from a machine-learned potential, ±0.02 eV)

reactant: CC([C:2](N)=[CH2:1])[C:3]#C[SH:4]
product: C[C@@H]1[C@:2](N)([CH3:1])[C:3]1=C=[S:4]
bonds: broken S4–H5; formed C1–H5, C2–C3
barrier: 1.15 eV
reaction energy: +0.08 eV

reactant: C=C(N)C(C)[C:1]#C[SH:2]
product: C=C(N)C(C)[CH:1]=C=[S:2]
bonds: broken S2–H3; formed C1–H3
barrier: 2.04 eV
reaction energy: -0.52 eV

reactant: C[CH:2](C(N)=[CH2:1])[C:3]#[C:4]S
product: C[C:2]1=C(N)[CH2:1][C:4](S)=[CH:3]1
bonds: broken C2–H5; formed C1–C4, C3–H5
barrier: 2.83 eV
reaction energy: -1.53 eV

reactant: C[CH:3](C#[C:4]S)[C:2](N)=[CH2:1]
product: C[CH:3]=C=[CH:4]S.N[C:2]#[CH:1]
bonds: broken C1–H5, C2–C3; formed C4–H5
barrier: 3.37 eV
reaction energy: +1.90 eV

* * *

reactant: CC(/N=C(/F)C#[CH:1])=[C:2](\N)P
product: CC1=NC(F)=C=[CH:1][C:2]1(N)P
bonds: formed C1–C2
barrier: 1.33 eV
reaction energy: +0.55 eV

* * *

reactant: CNC[C:1](=N)[F:2].O[C@H]1SC[C@H]1[NH2:3]
product: CNC[C:1](=N)[NH:3][C@@H]1CS[C@@H]1O.[FH:2]
bonds: broken C1–F2, N3–H4; formed C1–N3, F2–H4
barrier: 1.66 eV
reaction energy: -0.55 eV